Computed reactant, transition state and product (gas phase, no zero-point energy; ±0.03 eV)

CCPc1ccccc1 → CCP=C1C=CCC=C1 ([1,5] hydrogen shift)

20
reactant, positions in Å
P -1.56 -0.28 0.26
C -1.36 -0.93 -1.46
C 0.10 0.42 0.62
C 1.06 0.68 -0.36
C 2.27 1.28 -0.02
C 2.54 1.61 1.30
C 1.59 1.35 2.29
C 0.38 0.77 1.95
C -2.54 -1.82 -1.82
H -1.37 -1.51 0.92
H -1.33 -0.07 -2.13
H -0.42 -1.47 -1.56
H 0.87 0.43 -1.39
H 3.00 1.48 -0.79
H 3.49 2.07 1.57
H 1.79 1.61 3.32
H -0.36 0.59 2.72
H -3.49 -1.29 -1.72
H -2.59 -2.70 -1.17
H -2.46 -2.17 -2.85

20
transition state, 3.42 eV above the reactant
P -1.24 -0.21 0.38
C -1.08 -0.93 -1.32
C -0.49 1.36 0.25
C 0.61 1.45 -0.67
C 1.79 0.98 -0.16
C 1.74 0.49 1.20
C 0.98 1.31 2.11
C -0.21 1.76 1.62
C -1.71 -2.32 -1.37
H 0.47 -0.44 0.91
H -1.58 -0.26 -2.02
H -0.03 -0.97 -1.59
H 0.46 1.60 -1.73
H 2.65 0.81 -0.79
H 2.59 -0.06 1.58
H 1.24 1.37 3.15
H -0.99 2.14 2.26
H -2.77 -2.28 -1.14
H -1.24 -2.99 -0.65
H -1.59 -2.76 -2.36

20
product, 1.01 eV relative to the reactant
P -1.97 0.72 -0.03
C -1.97 0.16 -1.79
C -0.36 0.53 0.48
C 0.76 0.07 -0.33
C 2.00 -0.04 0.17
C 2.35 0.30 1.58
C 1.18 0.76 2.38
C -0.06 0.86 1.86
C -2.02 -1.36 -1.92
H 2.82 -0.57 2.06
H -2.86 0.60 -2.25
H -1.11 0.57 -2.32
H 0.58 -0.20 -1.36
H 2.80 -0.38 -0.48
H 3.13 1.07 1.59
H 1.35 1.02 3.41
H -0.88 1.20 2.48
H -2.90 -1.77 -1.42
H -1.14 -1.82 -1.48
H -2.07 -1.66 -2.97

Bond lengths, start to saddle to product (Å; atoms in order): P1–H10 1.42, 1.80, 5.38; C6–H10 5.02, 1.61, 1.10